Calculated start, saddle point and product (gas phase, no zero-point energy; ±0.6 kcal/mol)

C[C@]1(N)OCC[C@]1(N)F → CC1(N)OCC=C1N.F (loss of hydrogen fluoride)

20
reactant, positions in Å
C 0.5 -1.4 1.3
C -0.0 -0.0 0.8
N 0.2 1.0 1.8
O -1.4 -0.1 0.5
C -1.6 -0.6 -0.8
C -0.5 0.1 -1.6
C 0.6 0.4 -0.6
N 0.9 1.8 -0.6
F 1.7 -0.4 -0.8
H -0.1 -1.6 2.2
H 1.6 -1.3 1.5
H 0.4 -2.1 0.5
H -0.3 1.8 1.5
H -0.1 0.7 2.7
H -2.6 -0.4 -1.1
H -1.4 -1.7 -0.8
H -0.9 1.0 -2.1
H -0.1 -0.6 -2.4
H 1.6 2.0 0.1
H 1.3 2.0 -1.5

20
transition state, 43.3 kcal/mol above the reactant
C 0.6 -1.2 1.2
C -0.2 0.1 0.8
N 0.1 1.1 1.9
O -1.5 -0.1 0.6
C -1.7 -0.5 -0.8
C -0.6 0.1 -1.6
C 0.3 0.6 -0.5
N 1.3 1.5 -0.6
F 1.6 -1.2 -1.6
H 0.1 -1.6 2.1
H 1.6 -1.0 1.4
H 0.6 -1.9 0.3
H -0.6 1.8 1.8
H 0.0 0.7 2.8
H -2.7 -0.2 -1.1
H -1.6 -1.6 -0.8
H -0.9 0.9 -2.3
H 0.2 -0.6 -2.0
H 1.8 1.7 0.2
H 1.7 1.7 -1.5

20
product, 9.2 kcal/mol relative to the reactant
C 0.7 -1.1 1.3
C -0.1 0.1 0.9
N -0.1 1.2 1.9
O -1.5 -0.3 0.6
C -1.8 -0.4 -0.8
C -0.6 0.4 -1.4
C 0.3 0.7 -0.5
N 1.5 1.3 -0.6
F 1.1 -2.0 -2.1
H 0.4 -1.4 2.2
H 1.8 -0.8 1.4
H 0.7 -1.8 0.5
H -0.8 1.8 1.7
H -0.2 0.8 2.8
H -2.7 0.0 -1.0
H -1.8 -1.4 -1.1
H -0.6 0.6 -2.5
H 0.7 -1.2 -1.8
H 1.7 1.8 0.3
H 1.6 1.9 -1.4

Bond lengths, start to saddle to product (Å; atoms in order): C6–H18 1.09, 1.15, 2.08; C7–F9 1.41, 2.49, 3.22; F9–H18 2.39, 1.55, 0.93